Isomers, calculated energies in kcal/mol (electronic energies, gas phase; best shapes found)

| isomer | energy |
|---|---|
| COC/C=C\C(=O)COC(F)(F)F | 0.0 |
| CO/C=C/C=C(\O)COC(F)(F)F | 0.6 ± 0.9 |
| COCC=C=C(O)COC(F)(F)F | 23.9 ± 0.9 |

| isomer | energy |
|---|---|
| C=CC1(O)CCOC1 | 0.0 |
| C=CC(=O)CCOC | 3.7 ± 0.3 |
| C=C/C(O)=C/COC | 9.1 ± 0.3 |
| C=C/C(O)=C\COC | 14.5 ± 0.3 |
| C=C=C(O)CCOC | 29.7 ± 0.3 |
| COCCC1=CCO1 | 30.7 ± 0.3 |
| COCCC1(O)C=C1 | 45.3 ± 0.3 |

| isomer | energy |
|---|---|
| CC[C@@]1(O)C(C)=CC[C@@H]1Br | 0.0 |
| C/C=C1\[C@@H](Br)CC[C@@]1(C)O | 0.7 ± 0.7 |
| C/C=C1/[C@@H](Br)CC[C@@]1(C)O | 1.7 ± 0.7 |
| C=C1CC[C@H](Br)[C@@]1(O)CC | 2.9 ± 0.7 |
| CC[C@@]12O[C@]1(C)CC[C@@H]2Br | 6.7 ± 0.7 |

| isomer | energy |
|---|---|
| O=C1CC(Br)=CS1 | 0.0 |
| Oc1cc(Br)cs1 | 4.5 ± 0.5 |
| O=C=C/C(Br)=C\S | 27.6 ± 0.5 |
| O=C=CC(Br)C=S | 29.8 ± 0.5 |
| O=C/C=C(/Br)C=S | 29.8 ± 0.5 |
| O=C1CC1(Br)C=S | 50.0 ± 0.5 |

| isomer | energy |
|---|---|
| C#C/C=C/C=C(\O)CCl | 0.0 |
| C#CC/C=C\C(=O)CCl | 0.0 |
| C#CC/C=C\C(O)=C/Cl | 9.5 ± 0.6 |
| ClCC1C=CC=C=CO1 | 14.5 ± 0.6 |
| C#CCC=C=C(O)CCl | 23.7 ± 0.6 |

| isomer | energy |
|---|---|
| CC[C@@]1(C=C=S)[C@H](C)CN1S | 0.0 |
| CCC(=C=C=S)C(C)CNS | 4.0 ± 0.8 |
| C/C=C(\C#CS)C(C)CNS | 6.9 ± 0.8 |